Lowest calculated barriers found (gas phase, no zero-point energy; products apart; closed-shell steps only; machine-learned potential)

product, reaction energy, barrier (kcal/mol)

From C#CN(C)C(=C=O)OCCC
C#CN(C)C(=O)C=O.C=CC	-16.0 ± 0.8	38.1 ± 0.8
C=[C-][N+](=C)C(=C=O)OCCC	31.6 ± 0.8	64.2 ± 0.8
C#CN(C)C#CO.CCC=O	32.2 ± 0.8	66.0 ± 0.8


From CC[C@](Cl)(OC)[C@@H](C)O
CC/C(OC)=C(\C)O.Cl	16.4 ± 0.6	36.4 ± 0.6
CC[C@@](O)(OC)[C@H](C)Cl	-3.8 ± 0.6	54.0 ± 0.6
CCC(=O)C(C)O.CCl	1.3 ± 0.6	67.7 ± 0.6
C=CC(Cl)(CC)OC.O	15.8 ± 0.6	77.4 ± 0.6
C/C=C(\Cl)C(C)O.CO	19.4 ± 0.7	77.7 ± 0.7
CC=O.CCC(Cl)OC	14.2 ± 0.6	95.5 ± 0.7


From COC(O)(CBr)ON
CO.NOC(=O)CBr	5.3 ± 0.6	40.5 ± 0.6
COCC(O)(Br)ON	6.8 ± 0.6	53.5 ± 0.6
CO.NO/C(O)=C/Br	28.4 ± 0.6	63.0 ± 0.6
CO/C(=C/Br)ON.O	29.8 ± 0.6	71.7 ± 0.6


From CC1=N[C@H](C)[C@](F)(S)ONB1
CC1=NC(C)C(=S)ONB1.F	6.2 ± 0.8	38.2 ± 0.8
C/C(BNO)=N/C(C)C(F)=S	10.4 ± 0.8	47.4 ± 0.8


From F[C@](Cl)(C#CCl)[C@H]1CN1
[CH2-]/[NH+]=C\C(F)(Cl)C#CCl	18.8 ± 0.6	49.8 ± 0.7


From OC1(Cl)CCC1
Cl.O=C1CCC1	7.9 ± 0.4	33.6 ± 0.4
Cl.OC1=CCC1	22.4 ± 0.4	43.0 ± 0.4
OC1(CCl)CC1	6.4 ± 0.4	63.1 ± 0.4
CCCC(=O)Cl	-20.6 ± 0.4	75.0 ± 0.4
ClC1=CCC1.O	20.8 ± 0.4	79.7 ± 0.4


From N[C@]1(CC(=O)F)CN[C@H]2C=C21
C=N.NC(CC(=O)F)=C1C=C1	23.2 ± 0.8	38.2 ± 0.8
C=NC1C/C1=C(/N)CC(=O)F	-22.3 ± 0.8	49.2 ± 0.8
C=C1C=NCC1(N)CC(=O)F	-59.2 ± 0.8	59.1 ± 0.9
N[C@]12C=C(F)O[C@@H]3[C@H](NC1)[C@@H]32	-24.2 ± 0.8	77.5 ± 0.8


From C=C/C(SS)=C(N)\C(N)=C\C
C=CC(=S)C(=N)/C(N)=C/C.S	22.8 ± 0.8	39.5 ± 0.8
CC1CC=C(SS)C(N)=C1N	-16.2 ± 0.8	48.3 ± 2.2
C=CC(=S=S)C(N)/C(N)=C/C	11.7 ± 0.8	57.7 ± 2.1
C/C=C(N)/C(N)=C1\CCSS1	-11.9 ± 0.8	66.2 ± 0.8